Calculated start, saddle point and product (gas phase, electronic energies; machine-learned potential, ±0.6 kcal/mol)

CC(=O)OC#CC#CN → C=C=O.NC#CC=C=O (loss of ketene)

Reactant (Å):
C 0.28 -2.07 -1.60
C -0.94 -2.66 -0.97
O -1.46 -3.70 -1.23
O -1.54 -1.89 0.05
C -1.00 -0.74 0.37
C -0.55 0.32 0.72
C -0.05 1.54 1.11
C 0.40 2.61 1.45
N 0.84 3.81 1.87
H 1.04 -1.89 -0.85
H 0.03 -1.10 -2.04
H 0.64 -2.75 -2.35
H 0.79 4.55 1.19
H 1.72 3.79 2.35

Transition state (Å), 41.3 kcal/mol above it:
C 0.36 -2.00 -1.05
C -0.75 -2.82 -1.10
O -1.61 -3.53 -1.34
O -1.61 -2.02 0.94
C -1.14 -0.91 1.01
C -0.41 0.08 0.69
C -0.00 1.39 0.80
C 0.41 2.53 0.81
N 0.79 3.83 0.91
H 1.15 -2.47 -0.46
H 0.07 -0.94 -0.36
H 0.67 -1.68 -2.04
H 0.50 4.40 0.13
H 1.76 3.96 1.13

Product (Å), at +2.6 kcal/mol:
C 0.87 -2.71 -1.67
C -0.27 -3.35 -1.72
O -1.29 -3.90 -1.75
O -1.92 -1.27 1.69
C -1.18 -0.61 1.09
C -0.33 0.14 0.40
C -0.11 1.49 0.77
C 0.11 2.65 1.06
N 0.29 3.93 1.43
H 1.56 -2.92 -0.87
H 0.15 -0.35 -0.43
H 1.13 -2.04 -2.47
H -0.02 4.61 0.76
H 1.22 4.14 1.77

Changing bonds at start, saddle and product (Å; atoms numbered as listed): C1-H11 1.09, 1.29, 2.76; C2-O4 1.41, 2.36, 4.32; C6-H11 3.17, 1.54, 1.08